Lowest calculated barriers found (gas phase, electronic energies; products apart; closed-shell steps only; from a machine-learned potential)

O=C(O)C(O)(Cl)/C=C\Cl
→ Cl.O=C(O)C(=O)/C=C\Cl: barrier 38 ± 1 kcal/mol   reaction energy 10 ± 1 kcal/mol
→ Cl.O=C(O)C(O)=C=CCl: barrier 52 ± 1 kcal/mol   reaction energy 26 ± 1 kcal/mol
→ O/C(Cl)=C\CCl.O=C=O: barrier 54 ± 1 kcal/mol   reaction energy -11 ± 1 kcal/mol
→ O=C(O)[C@]1(Cl)O[C@@H]1CCl: barrier 78 ± 1 kcal/mol   reaction energy 13 ± 1 kcal/mol

C=C=C(CNOC(C)C)NC
→ C=CC1(NC)CN1OC(C)C: barrier 52 ± 1 kcal/mol   reaction energy -1 ± 1 kcal/mol

C[C@H]1[C@H]([SiH3])[C@H]1NC(=O)C#N
→ C[C@H]1[C@H]([SiH3])[C@H]1/N=C(/O)C#N: barrier 48 ± 1 kcal/mol   reaction energy 10 ± 1 kcal/mol
→ C#N.C[C@H]1[C@H]([SiH3])[C@H]1N=C=O: barrier 62 ± 1 kcal/mol   reaction energy 15 ± 1 kcal/mol
→ C[C@@H]1[C@@H]2N[C@@H](C#N)O[SiH2][C@@H]12: barrier 74 ± 1 kcal/mol   reaction energy 5 ± 1 kcal/mol
→ CC(/C=N/C(=O)C#N)C[SiH3]: barrier 75 ± 1 kcal/mol   reaction energy 2 ± 1 kcal/mol
→ C[C@H]1[C@H]([SiH2-])[C@H]1/[NH+]=C(\O)C#N: barrier 78 ± 2 kcal/mol   reaction energy 70 ± 2 kcal/mol

CCN(CS)N=O
→ CC[NH+](C[S-])N=O: barrier 49 ± 1 kcal/mol   reaction energy 43 ± 1 kcal/mol
→ C=NCC.O=NS: barrier 52 ± 1 kcal/mol   reaction energy 27 ± 1 kcal/mol
→ CC/[N+](C[S-])=N\O: barrier 57 ± 1 kcal/mol   reaction energy 33 ± 1 kcal/mol
→ C/C=N/CS.N=O: barrier 58 ± 1 kcal/mol   reaction energy 31 ± 2 kcal/mol
→ CC/N=C\S.N=O: barrier 58 ± 1 kcal/mol   reaction energy 29 ± 2 kcal/mol
→ C/C=N\CS.N=O: barrier 60 ± 1 kcal/mol   reaction energy 34 ± 2 kcal/mol
→ C=C.O/N=N/CS: barrier 62 ± 1 kcal/mol   reaction energy 25 ± 1 kcal/mol

CC1(C)CCC1(F)N=O
→ C=C(C)CC/C(F)=N/O: barrier 37 ± 1 kcal/mol   reaction energy -17 ± 1 kcal/mol
→ CC1(C)CC=C1N=O.F: barrier 73 ± 1 kcal/mol   reaction energy 18 ± 1 kcal/mol

NC(Br)/N=C\F
→ N/C=N\C(F)Br: barrier 28 ± 1 kcal/mol   reaction energy -4 ± 1 kcal/mol
→ F.[C-]#[N+]C(N)Br: barrier 54 ± 1 kcal/mol   reaction energy 24 ± 1 kcal/mol
→ N[C@H]1[C@H](F)N1Br: barrier 61 ± 1 kcal/mol   reaction energy 39 ± 1 kcal/mol
→ N=CBr.N=CF: barrier 65 ± 1 kcal/mol   reaction energy 17 ± 1 kcal/mol

CC1=C([C]OC(Cl)Cl)C1
→ C=C(C#CC)OC(Cl)Cl: barrier 19 ± 1 kcal/mol   reaction energy -61 ± 1 kcal/mol
→ C/C=C/C#COC(Cl)Cl: barrier 73 ± 2 kcal/mol   reaction energy -47 ± 1 kcal/mol

C=C(CF)C(C)S
→ C[C@H]1S[C@]1(C)CF: barrier 53 ± 1 kcal/mol   reaction energy -8 ± 1 kcal/mol
→ C[C@H]1S[C@@]1(C)CF: barrier 54 ± 1 kcal/mol   reaction energy -8 ± 1 kcal/mol
→ C=CCF.CC=S: barrier 57 ± 2 kcal/mol   reaction energy 24 ± 1 kcal/mol
→ C[C@H]1C[C@@]1(S)CF: barrier 68 ± 2 kcal/mol   reaction energy 5 ± 1 kcal/mol
→ C[C@H](S)[C@H]1C[C@H]1F: barrier 83 ± 1 kcal/mol   reaction energy 8 ± 1 kcal/mol
→ C[C@]1(CF)C[C@@H]1S: barrier 83 ± 1 kcal/mol   reaction energy 5 ± 1 kcal/mol

B/C(F)=C\CS
→ FC1=CC[SH+][BH2-]1: barrier 4 ± 1 kcal/mol   reaction energy -11 ± 1 kcal/mol
→ B[C@H](F)[C@@H]1CS1: barrier 51 ± 1 kcal/mol   reaction energy 5 ± 1 kcal/mol
→ B[C@]1(F)C[C@@H]1S: barrier 61 ± 2 kcal/mol   reaction energy 10 ± 1 kcal/mol

CN1OCCC1CO
→ C=NC(CO)CCO: barrier 59 ± 1 kcal/mol   reaction energy -23 ± 1 kcal/mol
→ C/N=C\CCO.C=O: barrier 64 ± 1 kcal/mol   reaction energy 0 ± 1 kcal/mol
→ C[NH+]1OCCC1[CH-]O: barrier 70 ± 1 kcal/mol   reaction energy 67 ± 1 kcal/mol
→ C=C1CCON1C.O: barrier 79 ± 1 kcal/mol   reaction energy 11 ± 1 kcal/mol

C/C=C/O/C(F)=N/C
→ C#CC.CNC(=O)F: barrier 50 ± 1 kcal/mol   reaction energy 5 ± 1 kcal/mol
→ C/C=C/N(C)C(=O)F: barrier 52 ± 1 kcal/mol   reaction energy -27 ± 1 kcal/mol
→ CC=C=O.CN[C]F: barrier 102 ± 1 kcal/mol   reaction energy 43 ± 1 kcal/mol

C[C@H]1C=C[C@@H](ON)C1
→ CC1CC=CC1.N=O: barrier 47 ± 1 kcal/mol   reaction energy 26 ± 1 kcal/mol